Computed reactant, transition state and product (gas phase, no zero-point energy; machine-learned potential, ±0.6 kcal/mol)

CC12N=C1/C2=C/N → [C-]#[N+]C(C)=C=CN

13
reactant, positions in Å
C -1.66 1.04 0.17
C -1.07 -0.33 0.18
N -1.82 -1.44 -0.31
C -0.85 -1.43 -1.20
C 0.19 -0.69 -0.38
C 1.52 -0.55 -0.38
N 2.24 0.15 0.57
H -1.02 1.74 0.71
H -2.65 1.02 0.63
H -1.76 1.39 -0.86
H 2.09 -1.00 -1.18
H 1.76 0.35 1.43
H 3.18 -0.16 0.71

13
transition state, 4 kcal/mol above the reactant
C -1.73 1.13 -0.01
C -1.03 -0.19 0.01
N -1.78 -1.38 -0.33
C -0.93 -1.46 -1.28
C 0.26 -0.44 -0.32
C 1.58 -0.46 -0.26
N 2.34 -0.07 0.85
H -1.06 1.92 0.33
H -2.61 1.09 0.62
H -2.05 1.36 -1.03
H 2.14 -0.77 -1.13
H 1.83 -0.02 1.71
H 3.19 -0.60 0.96

13
product, -38 kcal/mol relative to the reactant
C -1.71 1.09 -0.40
C -0.78 -0.09 -0.49
N -1.39 -1.25 -0.98
C -1.95 -2.19 -1.40
C 0.48 -0.11 -0.15
C 1.75 -0.06 0.18
N 2.27 -0.24 1.47
H -1.17 1.95 -0.01
H -2.55 0.86 0.26
H -2.10 1.32 -1.38
H 2.48 0.21 -0.57
H 1.64 -0.72 2.10
H 3.18 -0.66 1.47

Changing bonds at start, saddle and product (Å; atoms numbered as listed): C2–C4 1.77, 1.82, 2.57; C4–C5 1.51, 1.84, 3.44


C=CC(N)(O)CC(C)C → C=C.CC(C)CC(N)=O (loss of ethylene)

24
reactant, positions in Å
C -0.33 1.29 0.01
O -0.10 1.39 1.40
N 0.03 2.57 -0.58
C 0.54 0.21 -0.64
C -1.79 0.97 -0.18
C -2.70 0.88 0.79
C 0.44 -1.19 -0.03
C 1.38 -1.36 1.16
C 0.75 -2.24 -1.09
H 0.70 1.92 1.49
H 0.15 2.49 -1.58
H -0.70 3.25 -0.41
H 1.58 0.56 -0.62
H 0.25 0.17 -1.70
H -2.08 0.82 -1.22
H -2.41 1.02 1.82
H -3.73 0.67 0.56
H -0.59 -1.34 0.31
H 1.27 -2.36 1.58
H 2.42 -1.25 0.84
H 1.17 -0.63 1.94
H 0.71 -3.24 -0.67
H 0.04 -2.19 -1.92
H 1.75 -2.09 -1.50

24
transition state, 76 kcal/mol above the reactant
C 0.29 1.52 -0.27
O 0.38 1.87 1.01
N 0.34 2.51 -1.15
C 0.70 0.17 -0.78
C -1.96 1.20 0.17
C -2.78 0.30 0.73
C 0.44 -1.05 0.09
C 1.32 -1.08 1.34
C 0.69 -2.30 -0.75
H -0.69 1.56 1.03
H 0.31 2.33 -2.13
H 0.15 3.44 -0.81
H 1.78 0.26 -0.96
H 0.22 0.03 -1.76
H -2.45 1.93 -0.47
H -2.41 -0.47 1.40
H -3.86 0.30 0.59
H -0.60 -1.03 0.39
H 1.11 -1.97 1.92
H 2.38 -1.10 1.06
H 1.16 -0.21 1.96
H 0.51 -3.20 -0.16
H 0.04 -2.33 -1.62
H 1.72 -2.34 -1.09

24
product, -7 kcal/mol relative to the reactant
C 0.65 1.82 -0.08
O -0.09 2.13 0.84
N 1.54 2.70 -0.61
C 0.64 0.44 -0.70
C -3.05 0.54 -0.12
C -3.20 -0.78 -0.06
C 0.57 -0.66 0.36
C 1.82 -0.65 1.23
C 0.38 -2.01 -0.31
H -2.27 1.05 0.44
H 2.09 2.47 -1.41
H 1.52 3.65 -0.28
H 1.51 0.29 -1.34
H -0.25 0.39 -1.33
H -3.69 1.15 -0.73
H -2.56 -1.40 0.55
H -3.97 -1.29 -0.63
H -0.30 -0.45 0.98
H 1.76 -1.42 2.00
H 2.71 -0.85 0.63
H 1.95 0.31 1.73
H 0.30 -2.81 0.43
H -0.52 -2.03 -0.93
H 1.24 -2.25 -0.95

Bond lengths, start to saddle to product (Å; atoms in order): C1–C5 1.51, 2.31, 3.91; O2–H10 0.96, 1.12, 2.47; C5–H10 3.15, 1.57, 1.08